Computed activation energies (gas phase, no zero-point energy; from a machine-learned potential)

Reactions of CCC(C)C(=O)OOC

| product | barrier (kcal/mol) |
|---|---|
| C=O.CCC(C)C(=O)O | 37.0 ± 0.4 |

Reactions of C=CC(N)(O)Cc1ccc(N)cc1

| product | barrier (kcal/mol) |
|---|---|
| C=CC(=O)Cc1ccc(N)cc1.N | 43.4 ± 0.9 |
| NC1=C[C@H]2C3=C[C@@H]1C[C@@H]2[C@](N)(O)C3 | 53.8 ± 0.9 |
| C=C.N=C(O)Cc1ccc(N)cc1 | 95.7 ± 0.9 |

Reactions of CS(=O)(=O)CC(N)(O)F

| product | barrier (kcal/mol) |
|---|---|
| CS(=O)(=O)CC(=N)O.F | 37.9 ± 0.6 |
| CS(=O)(=O)CC(N)=O.F | 39.4 ± 0.6 |
| C=S(C)(=O)O.NC(=O)F | 47.1 ± 0.6 |
| CS(=O)(=O)CC(=O)F.N | 51.4 ± 0.6 |
| C=S(C)(=O)O.N=C(O)F | 66.0 ± 0.7 |
| CS(=O)(O)=CC(N)(O)F | 66.6 ± 0.6 |
| CS(=O)(=O)CC(=N)F.O | 70.0 ± 0.7 |
| C=S(=O)(O)CC(N)(O)F | 72.6 ± 0.6 |